O=C(O)C1CS1 with 13 partners: lowest computed barriers found (electronic energies, gas phase; reactants and products apart; closed-shell steps only; ±2 kJ/mol)

barrier and reaction energy in kJ/mol
formic acid → O=C(OC(O)O)C1CS1   55   -1
hydrogen chloride → OC(O)(Cl)C1CS1   98   13
cyclopentadiene → O=C(O[C@H]1C=CCC1)[C@H]1CS1   120   -54
hydrogen peroxide → O.O=C(O)C1CS1=O   127   -210
hydrogen fluoride → OC(O)(F)C1CS1   138   -6
imidazole → O=C(O[C@H]1CN=CN1)[C@@H]1CS1   141   3
hydrazine → NNC(O)(O)C1CS1   155   -20
hydroxylamine → ONC(O)(O)C1CS1   166   -17
methanethiol → CSC(O)(O)C1CS1   168   -3
water → OC(O)(O)C1CS1   172   0
methyl azide → CN1N=N[C@](O)([C@@H]2CS2)O1   187   111
1-methoxybutadiene → C/C=C\[C@H](OC)[C@H]1S[C@H]1C(=O)O   228   -80
2-methoxybutadiene → C=CC(CO/C(O)=C1/CS1)OC   292   126